Calculated start, saddle point and product (gas phase, electronic energies; from a machine-learned potential, ±1.8 kJ/mol)

CC#CC[SiH2]N → C=C=C(C)[SiH2]N ([1,3] shift of a group)

Start (Å)
C -3.00 -1.58 -0.12
C -1.70 -0.98 -0.40
C -0.62 -0.51 -0.65
C 0.69 0.10 -0.88
Si 1.30 0.92 0.70
N 2.84 1.62 0.44
H -3.66 -1.48 -0.97
H -2.90 -2.64 0.11
H -3.47 -1.09 0.74
H 0.64 0.84 -1.67
H 1.41 -0.66 -1.19
H 0.40 2.03 1.07
H 1.27 -0.11 1.75
H 3.06 2.52 0.85
H 3.67 1.06 0.36

Saddle point (Å), 160 kJ/mol above the start
C -2.47 -0.50 0.32
C -1.09 -0.59 -0.17
C -0.11 -0.84 -0.90
C 1.26 -0.85 -1.16
Si 0.74 0.28 0.62
N 1.66 1.60 0.10
H -3.14 -0.15 -0.46
H -2.81 -1.47 0.67
H -2.52 0.20 1.16
H 1.60 -0.24 -1.99
H 1.77 -1.79 -1.01
H -0.18 1.09 1.50
H 1.25 -0.79 1.49
H 1.51 2.52 0.49
H 2.46 1.55 -0.51

Product (Å), 1 kJ/mol from the start
C -1.90 -0.90 0.39
C -0.56 -0.29 0.04
C -0.03 -0.39 -1.15
C 0.55 -0.45 -2.32
Si 0.39 0.64 1.35
N 1.89 1.31 0.86
H -2.25 -1.56 -0.40
H -1.83 -1.48 1.31
H -2.64 -0.12 0.55
H 0.36 0.30 -3.07
H 1.22 -1.27 -2.57
H -0.47 1.75 1.82
H 0.65 -0.29 2.47
H 1.89 2.07 0.20
H 2.66 0.69 0.67

Bond lengths, start to saddle to product (Å; atoms in order): C4–Si5 1.88, 2.17, 3.84; C2–Si5 3.71, 2.17, 1.87